Calculated reactions, lowest barriers found (gas phase, no zero-point energy; relative to separate molecules; from a machine-learned potential)

reaction, barrier, reaction energy (kJ/mol)
C=C=CS(C)(=O)=O.O=CO>>C=C1C=S(C)(=O)OC(O)O1,120 ± 3,66 ± 3
C=C=CS(C)(=O)=O.O=CO>>C=C(C=S(C)(=O)O)OC=O,133 ± 3,44 ± 3
C=C=CS(C)(=O)=O.O=CO>>C=C=C=S(C)(=O)OC(O)O,184 ± 3,180 ± 3
C=C=CS(C)(=O)=O.O=CO>>C=C=CS(=C)(=O)OC(O)O,210 ± 3,196 ± 3
C=C=CS(C)(=O)=O.O=CO>>C=C(C=S(C)(=O)O)C(=O)O,243 ± 3,-20 ± 3
C=C=CS(C)=O.O=CO>>C=C(CS(C)=O)OC=O,128 ± 3,-114 ± 3
C=C=CS(C)=O.O=CO>>C=C=C[S+]([CH2-])OC(O)O,182 ± 3,116 ± 3
C=C=CS(C)=O.O=CO>>[CH2-]/C(=C/[S+](C)O)C(=O)O,225 ± 3,-88 ± 3
C=C=CS(C)=O.O=CO>>[CH2-]/C(=C\[S+](C)O)C(=O)O,226 ± 3,-78 ± 3
C=C=CS(C)=O.O=CO>>[CH2-]/C=C/[S+](C)OC(=O)O,235 ± 3,-111 ± 3
C=C=CC(=O)O.O=CO>>C#CC(C(=O)O)C(O)O,167 ± 2,6 ± 2
C=C=CC(=O)O.O=CO>>C=CC(OC=O)C(=O)O,187 ± 2,-90 ± 2
C=C=CCF.O=CO>>C=C(CCF)OC=O,136 ± 2,-112 ± 2
C=C=CCF.O=CO>>C/C(=C\CF)OC=O,140 ± 2,-113 ± 2
C=C=CCF.O=CO>>C=CC(CF)OC=O,165 ± 2,-107 ± 2
C=C=CCF.O=CO>>C#CC(CF)C(O)O,167 ± 3,-8 ± 2
C=C=CCF.O=CO>>O=COC/C=C\CF,169 ± 2,-101 ± 2
C=C=CCF.O=CO>>OC(O)CC#CCF,171 ± 2,-8 ± 2
C=C=CCF.O=CO>>C=C(/C=C/F)C(O)O,175 ± 2,-65 ± 2
C=C=CCF.O=CO>>O=COC/C=C/CF,252 ± 2,-107 ± 2
C=C=CN(C)C.O=CO>>C=C(CN(C)C)OC=O,162 ± 3,-103 ± 3
C=C=CN(C)C.O=CO>>C#CC(OCO)N(C)C,208 ± 3,48 ± 3
C=C=CN(C)C.O=CO>>C/C(=C\N(C)C)OC=O,233 ± 3,-108 ± 3
C=C=COc1ccccc1.O=CO>>C=C(COc1ccccc1)OC=O,156 ± 2,-115 ± 2
C=C=COc1ccccc1.O=CO>>C=C=COC1(OC=O)C=CC=CC1,206 ± 2,79 ± 2
C=C=COc1ccccc1.O=CO>>C/C(=C\Oc1ccccc1)OC=O,212 ± 2,-127 ± 2
C=C=COC.O=CO>>C=CC(OC)OC=O,93 ± 1,-126 ± 1
C=C=COC.O=CO>>CO/C=C\COC=O,153 ± 1,-117 ± 1
C=C=COC.O=CO>>C=C(COC)OC=O,173 ± 1,-102 ± 1
C=C=COC.O=CO>>CO/C=C(\C)OC=O,226 ± 1,-114 ± 1
C=C=CN.O=CO>>C=C(C=N)C(O)O,79 ± 2,-87 ± 2
C=C=CN.O=CO>>C/C(=C/N)OC=O,123 ± 2,-130 ± 2
C=C=CN.O=CO>>C=C(CN)OC=O,161 ± 2,-102 ± 2
C=C=CN.O=CO>>C#CC(N)C(O)O,164 ± 2,-10 ± 2
C=C=CN.O=CO>>NC#CCC(O)O,167 ± 2,-10 ± 2